Calculated reactions (gas phase, no zero-point energy; relative to the pair in contact; products in contact; from a machine-learned potential)

C=[N+]([O-])[O-:4].C[CH:1](c1occ[cH:3]1)[Br:2] → C=[N+]([O-])[O:4][CH:3]1C=CO/C1=[CH:1]\C.[Br-:2] (exchange): broken C1-Br2; formed C3-O4; ΔE = +11 ± 4 kJ/mol, barrier 104 ± 4 kJ/mol

CC(Br)c1occ[cH:1]1.[O-][N+]([O-])=[CH2:2] → CC(Br)c1occ[c-:1]1.O=[N+]([O-])[CH3:2] (hydrogen transfer between molecules): broken C1-H3; formed H3-C2; ΔE = +130 ± 4 kJ/mol, barrier 136 ± 4 kJ/mol

CC(Br)c1c[cH:1]co1.[O-][N+]([O-])=[CH2:2] → CC(Br)c1c[c-:1]co1.O=[N+]([O-])[CH3:2] (hydrogen transfer between molecules): broken C1-H3; formed H3-C2; ΔE = +138 ± 4 kJ/mol, barrier 145 ± 4 kJ/mol

C=[N+]([O-])[O-:5].C[CH:1]([Br:2])[c:3]1ccc[o:4]1 → C=[N+]([O-])[O:5][C:3](/C=C\C=[O:4])=[CH:1]/C.[Br-:2] (exchange): broken C1-Br2, C3-O4; formed C3-O5; ΔE = +50 ± 4 kJ/mol, barrier 255 ± 4 kJ/mol

C=[N+]([O-])[O-:3].CC(=O)/C=C/C1[CH2:1][O:2]1 → C=[N+]([O-])[O:3][CH2:1]C(/C=C/C(C)=O)[O-:2] (two become one): broken C1-O2; formed C1-O3; ΔE = +16 ± 4 kJ/mol, barrier 86 ± 4 kJ/mol

C=[N+]([O-])[O-:4].CC(=O)/C=C/[CH:1]1[CH2:2][O:3]1 → C=[N+]([O-])[OH:4].CC(=O)/C=C/[CH:1]=[CH:2]/[O-:3] (exchange): broken C1-O3, C2-H5; formed H5-O4; ΔE = -86 ± 4 kJ/mol, barrier 192 ± 9 kJ/mol